Easiest reactions found, calculated (electronic energies, gas phase; reactants and products apart; closed-shell steps only; from a machine-learned potential)

**CC12N=CN1S2.CSC(C)[SiH3]**

| product | barrier (kcal/mol) | reaction energy (kcal/mol) | kind |
|---|---|---|---|
| CS[C@H](C)[SiH2]N1CN2S[C@@]12C | 37.3 ± 0.8 | -50.5 ± 0.8 | addition |

**C=C(CCBr)C(C)=O**

| product | barrier (kcal/mol) | reaction energy (kcal/mol) | kind |
|---|---|---|---|
| CC1(O)C/C1=C/CBr | 63.0 ± 0.6 | 34.8 ± 0.6 |  |
| C=C(O)C(=C)CCBr | 68.2 ± 0.6 | 12.7 ± 0.6 | [1,3] hydrogen shift |
| CC(=O)[C@]1(C)C[C@H]1Br | 73.3 ± 2.1 | 7.8 ± 0.6 |  |
| CC(=O)[C@]1(C)C[C@@H]1Br | 75.0 ± 2.1 | 10.1 ± 0.6 |  |
| C=C=C(C)O.C=CBr | 78.7 ± 0.6 | 55.7 ± 0.6 |  |

**CC(=O)C#N.N=S**

| product | barrier (kcal/mol) | reaction energy (kcal/mol) | kind |
|---|---|---|---|
| CNSN=C=C=O | 67.0 ± 2.1 | 8.6 ± 2.1 |  |

**CC1=CC1(O)O.CSC(=O)NN**

| product | barrier (kcal/mol) | reaction energy (kcal/mol) | kind |
|---|---|---|---|
| CS[C@](O)(NN)O[C@]1(O)C=C1C | 34.2 ± 0.8 | 8.0 ± 0.8 | addition |
| CS/C(=N/N)O[C@H]1[C@H](C)C1(O)O | 38.6 ± 0.8 | -15.9 ± 0.9 | addition |